Isomers, calculated energies in kcal/mol (gas phase, no zero-point energy; best shapes found; machine-learned potential, ±0.5 kcal/mol)

CC(=O)CC(=N)N < N=C(N)CCC=O < C=CCOC(=N)N ≈ N=C(N)/C=C/CO < N=C(N)CC1CO1 < NC(N)=CC1CO1
0, 6, 18, 18, 28, 36